Loss of hydrogen bromide, calculated reaction energy and barrier (electronic energies, gas phase; products apart; closed-shell steps only; ±0.6 kcal/mol)

(reaction energy, barrier; kcal/mol)
CCC(C)(Br)C(C)(C)C#N>>Br.C=C(CC)C(C)(C)C#N  +21.6  48.1
CCC(C)(Br)C(C)(C)C#N>>Br.C/C=C(\C)C(C)(C)C#N  +20.3  49.5
COC/C(Br)=C/CO>>Br.COC=C=CCO  +29.8  67.4
CNCC(C)(O)Br>>Br.CNCC(C)=O  +15.2  28.6
CCC(O)(Br)/N=C(\C)O>>Br.CC/C(O)=N/C(C)=O  -2.6  19.4
CNCC(C)(O)Br>>Br.CN/C=C(\C)O  +26.4  40.4